Calculated relative energies of isomers, kcal/mol (electronic energies, gas phase; best shapes found; from a machine-learned potential)

| isomer | energy |
|---|---|
| C=N/C(S)=C(\F)C#N | 0.0 |
| C=[NH+]/C([S-])=C(/F)C#N | 8.3 ± 0.6 |
| C=NC1=C(F)C(=N)S1 | 8.3 ± 0.6 |
| CN1C(=S)C1(F)C#N | 11.3 ± 0.6 |
| C=NC(=S)C(F)=C=N | 16.9 ± 0.6 |
| FC1=C=[NH+]CN=C1[S-] | 52.3 ± 2.1 |

---

| isomer | energy |
|---|---|
| C=C/C(O)=C(/Cl)C=N | 0.0 |
| C=C(C=N)/C(O)=C/Cl | 1.6 ± 0.6 |
| C=C1C(=O)[C@@H](Cl)[C@H]1N | 6.2 ± 0.6 |
| C=CC(N)C(Cl)=C=O | 14.3 ± 0.6 |
| C=C1C(O)=C(Cl)C1N | 14.5 ± 0.6 |
| C=C=C(O)/C(Cl)=C/N | 19.4 ± 0.6 |
| C[C@@]12C(=O)[C@]1(Cl)[C@H]2N | 26.3 ± 0.6 |
| CC1=C(O)C(Cl)=C1N | 41.7 ± 0.6 |
| OC1=C2C[NH2+]C2[C-]1Cl | 83.2 ± 0.6 |

---

| isomer | energy |
|---|---|
| BNC(N)CSC | 0.0 |
| BNC(CN)SC | 2.7 ± 0.5 |
| [BH2-]=NC([NH3+])CSC | 42.5 ± 0.5 |

---

| isomer | energy |
|---|---|
| C[C@@H](N)[C@@]1(O)C=N[C@@H]1O | 0.0 |
| CC(N)C(=C/O)/C=N/O | 10.6 ± 0.6 |
| C[C@@H](N)C12[C@@H](O)N1[C@@H]2O | 15.9 ± 0.6 |
| CC(N)C(/C=N/O)=C\O | 18.6 ± 0.6 |
| C[C@@H](N)C1=CN(O)[C@@H]1O | 37.8 ± 0.6 |

---

| isomer | energy |
|---|---|
| CC[C@@H]1C=N[C@H](C)[C@H]1C | 0.0 |
| CC/C(C)=C(/C=N)CC | 13.6 ± 0.6 |
| C/C=C(C)/C(=C/N)CC | 14.2 ± 0.6 |
| C/C=C(\C)C(C=N)CC | 16.0 ± 0.6 |
| C=C1[C@@H](C)[C@@H](N)[C@H]1CC | 24.9 ± 0.6 |

---

| isomer | energy |
|---|---|
| C=CSC(=C)N=C=O | 0.0 |
| C=COC1=NCC1=S | 32.9 ± 0.6 |
| O=C(CC=S)C1=NC1 | 39.2 ± 0.6 |
| C=CSC12CN1C2=O | 42.8 ± 0.6 |
| C=C1C(=O)N1CC=S | 46.0 ± 0.6 |

---

| isomer | energy |
|---|---|
| CC1=COC(C)(CS)C1 | 0.0 |
| C[C@H]1C=C[C@@](C)(CS)O1 | 3.3 ± 0.6 |
| C[C@@]1(CS)C[C@@H]2C[C@@H]2O1 | 15.5 ± 0.6 |
| C/C(=C\[C@@H]1C[C@@H]1O)CS | 26.8 ± 0.6 |
| C/C(=C/S)O[C@H]1C[C@H]1C | 30.6 ± 0.6 |
| CC(O)(CS)CC1C=C1 | 48.3 ± 0.6 |

---

| isomer | energy |
|---|---|
| C[C@H](C=N)[C@@H](C)CF | 0.0 |
| C/C(=C/N)C(C)CF | 1.9 ± 0.6 |
| CC[C@@H](F)[C@@H]1C[C@H]1N | 9.5 ± 0.6 |
| C[C@@H](CF)[C@@H]1C[C@H]1N | 12.6 ± 0.6 |
| C[C@@H](CF)[C-]1C[C@H]1[NH3+] | 80.7 ± 0.6 |

---

| isomer | energy |
|---|---|
| CC1(C)CNC(=O)N1 | 0.0 |
| CC1(C)CNC(O)=N1 | 15.8 ± 0.6 |
| CC(C)(CN)N=C=O | 17.7 ± 0.6 |

---

| isomer | energy |
|---|---|
| N/C=C(/S)CSC(N)P | 0.0 |
| NCC(=S)CSC(N)P | 1.7 ± 0.6 |
| NC/C(S)=C\SC(N)P | 3.5 ± 0.6 |
| N[C@@H](P)SC[C@]1(S)CN1 | 17.8 ± 0.6 |